Isomers by computed energy, eV (electronic energies, gas phase; best shapes found; ±0.03 eV)

isomer,energy
C=C(C#N)[SiH2]CCC(C)=O,0.00
C=C1CC[SiH2]C(C)(C#N)O1,0.49
C=C(O)CC[SiH2]C(=C)C#N,0.59
CC1=C=NCC(=O)CC[SiH2]1,0.69
C=C=CC[SiH2]C(C)(O)C#N,1.54
C#CCC[SiH2]C(C)(O)C#N,1.56